Calculated barriers (gas phase, electronic energies; relative to separate molecules; from a machine-learned potential)

# CC[C@@H]1S[C@H]1S

| product | barrier (kcal/mol) |
|---|---|
| CCC(S)C=S | 35.2 ± 0.4 |
| CCC([S-])C=[SH+] | 48.4 ± 2.1 |
| CCC=C(S)S | 58.0 ± 2.0 |
| C/C=C\C(S)S | 61.9 ± 0.4 |
| CCCSC=S | 69.8 ± 0.4 |
| CCC1[CH-][S+]1S | 70.9 ± 2.0 |

---

# CCCN1NC1CC

| product | barrier (kcal/mol) |
|---|---|
| CC[CH-]/[NH+]=N/CCC | 46.6 ± 0.6 |
| CC[CH-]/[NH+]=N\CCC | 58.1 ± 0.6 |
| C/C=C\NNCCC | 81.4 ± 0.6 |

---

# B[C@@H](C)N1B[C@H]1O

| product | barrier (kcal/mol) |
|---|---|
| B[N+](/[BH-]=C/O)=C/C | 10.6 ± 0.5 |
| [BH3-]C/C=[N+]1\BC1O | 24.5 ± 0.5 |
| [BH3-]/C(C)=N\BC=[OH+] | 25.4 ± 0.5 |
| BC(C)NBC=O | 26.7 ± 0.5 |
| BC(C)/N=C/BO | 34.3 ± 0.5 |

---

# C/C(N=O)=N\S.C/C=N\C=O

| product | barrier (kcal/mol) |
|---|---|
| C[C@@H]1N=CO[C@@](C)(N=O)N1S | 23.1 ± 0.8 |